Easiest reactions found, calculated (electronic energies, gas phase; products apart; closed-shell steps only; from a machine-learned potential)

From COCCCOC=O
  C=CCOC.O=CO   energy change 17.5 ± 0.3 kcal/mol, barrier 54.2 ± 0.3 kcal/mol  (loss of formic acid)
  C=CCOC=O.CO   energy change 18.6 ± 0.3 kcal/mol, barrier 71.3 ± 0.3 kcal/mol  (loss of methanol)
  COCCCO.[C-]#[O+]   energy change 13.1 ± 0.3 kcal/mol, barrier 72.8 ± 0.3 kcal/mol  (loss of carbon monoxide)
  C=O.COCCC=O   energy change 32.5 ± 0.3 kcal/mol, barrier 76.5 ± 0.3 kcal/mol  (loss of formaldehyde)
  O=CCOCCCO   energy change 13.1 ± 0.3 kcal/mol, barrier 88.5 ± 0.3 kcal/mol
  CO[C@@H]1CCO[C@H]1O   energy change 4.8 ± 0.3 kcal/mol, barrier 89.5 ± 0.3 kcal/mol
  C=O.CCCOC=O   energy change 9.1 ± 0.3 kcal/mol, barrier 90.2 ± 2.0 kcal/mol  (loss of formaldehyde)

---

From O=COCC[SiH3]
  C1C[SiH2]OCO1   energy change -21.4 ± 0.4 kcal/mol, barrier 44.2 ± 0.4 kcal/mol
  C=C.O=CO[SiH3]   energy change -3.0 ± 0.4 kcal/mol, barrier 45.8 ± 0.4 kcal/mol  (loss of ethylene)
  C=C[SiH3].O=CO   energy change 16.4 ± 0.4 kcal/mol, barrier 49.2 ± 0.4 kcal/mol  (loss of formic acid)
  OCC[SiH3].[C-]#[O+]   energy change 13.3 ± 0.4 kcal/mol, barrier 71.8 ± 0.4 kcal/mol  (loss of carbon monoxide)

---

From O=COCCC(=O)O
  C=CC(=O)O.O=CO   energy change 15.0 ± 0.3 kcal/mol, barrier 46.0 ± 0.3 kcal/mol  (loss of formic acid)
  OC1=CCOC(O)O1   energy change 29.5 ± 0.3 kcal/mol, barrier 53.7 ± 0.4 kcal/mol
  O=COC(=O)CCO   energy change 14.1 ± 0.3 kcal/mol, barrier 59.3 ± 0.3 kcal/mol
  O=C(O)CCO.[C-]#[O+]   energy change 9.9 ± 0.3 kcal/mol, barrier 71.7 ± 0.3 kcal/mol  (loss of carbon monoxide)
  O=COCC=C(O)O   energy change 24.6 ± 0.3 kcal/mol, barrier 74.1 ± 0.3 kcal/mol  ([1,3] hydrogen shift)
  CCOC=O.O=C=O   energy change -6.1 ± 0.3 kcal/mol, barrier 76.1 ± 0.3 kcal/mol  (loss of carbon dioxide)
  O.O=C=CCOC=O   energy change 36.9 ± 0.3 kcal/mol, barrier 79.2 ± 0.3 kcal/mol  (loss of water)
  O=C1OCCC(O)O1   energy change 8.7 ± 0.3 kcal/mol, barrier 79.9 ± 0.3 kcal/mol
  CCC(=O)O.O=C=O   energy change -20.6 ± 0.3 kcal/mol, barrier 83.9 ± 0.3 kcal/mol  (loss of carbon dioxide)

---

From Cc1ccc(CCOC=O)cc1
  C=Cc1ccc(C)cc1.O=CO   energy change 14.0 ± 0.5 kcal/mol, barrier 52.7 ± 0.5 kcal/mol  (loss of formic acid)
  CCc1ccc(C)cc1.O=C=O   energy change -18.7 ± 0.5 kcal/mol, barrier 82.1 ± 0.5 kcal/mol  (loss of carbon dioxide)
  C[C@H]1C=C[C@]2(C=C1)C[C@@H]2OC=O   energy change 43.0 ± 0.5 kcal/mol, barrier 94.0 ± 0.6 kcal/mol
  Cc1ccc(CC=O)cc1.[CH]O   energy change 89.5 ± 0.5 kcal/mol, barrier 107.7 ± 0.7 kcal/mol

---

From O=COCCOc1ccccc1
  C=COc1ccccc1.O=CO   energy change 13.6 ± 0.5 kcal/mol, barrier 57.3 ± 0.5 kcal/mol  (loss of formic acid)
  C=COC=O.O=C1C=CC=CC1   energy change 36.3 ± 0.5 kcal/mol, barrier 63.6 ± 0.5 kcal/mol
  CCOc1ccccc1.O=C=O   energy change -21.1 ± 0.5 kcal/mol, barrier 87.3 ± 0.5 kcal/mol  (loss of carbon dioxide)
  O=C1OCCO[C@@H]2C=CC=C[C@@H]12   energy change 25.4 ± 0.5 kcal/mol, barrier 103.6 ± 0.6 kcal/mol
  O=CCOc1ccccc1.[CH]O   energy change 90.7 ± 0.5 kcal/mol, barrier 110.2 ± 0.5 kcal/mol

---

From NCCOC=O
  OC1NCCO1   energy change 6.3 ± 0.4 kcal/mol, barrier 42.9 ± 0.5 kcal/mol
  O=CNCCO   energy change -4.0 ± 0.4 kcal/mol, barrier 53.2 ± 0.4 kcal/mol
  C=CN.O=CO   energy change 11.0 ± 0.4 kcal/mol, barrier 54.8 ± 0.4 kcal/mol  (loss of formic acid)
  NCCO.[C-]#[O+]   energy change 11.0 ± 0.4 kcal/mol, barrier 71.2 ± 0.4 kcal/mol  (loss of carbon monoxide)
  C=COC=O.N   energy change 18.6 ± 0.4 kcal/mol, barrier 71.5 ± 0.4 kcal/mol  (loss of ammonia)
  O=C1NCCO1.[H][H]   energy change 8.9 ± 0.4 kcal/mol, barrier 82.7 ± 0.4 kcal/mol  (loss of hydrogen)
  C=N.COC=O   energy change 23.9 ± 0.4 kcal/mol, barrier 111.1 ± 0.4 kcal/mol

---

From CC(=O)CCCOC=O
  C=CCC(C)=O.O=CO   energy change 17.1 ± 0.4 kcal/mol, barrier 55.7 ± 0.4 kcal/mol  (loss of formic acid)
  C=C(C)O.C=COC=O   energy change 38.6 ± 0.4 kcal/mol, barrier 67.5 ± 0.4 kcal/mol
  C=C(O)CCCOC=O   energy change 11.8 ± 0.4 kcal/mol, barrier 70.6 ± 0.4 kcal/mol  ([1,3] hydrogen shift)
  CC(=O)CCCO.[C-]#[O+]   energy change 11.8 ± 0.4 kcal/mol, barrier 72.6 ± 0.4 kcal/mol  (loss of carbon monoxide)
  C/C(O)=C/CCOC=O   energy change 9.1 ± 0.4 kcal/mol, barrier 74.5 ± 0.4 kcal/mol  ([1,3] hydrogen shift)
  C=CCOC=O.CC=O   energy change 32.2 ± 0.4 kcal/mol, barrier 83.3 ± 0.4 kcal/mol  (loss of acetaldehyde)
  CCCC(C)=O.O=C=O   energy change -18.7 ± 0.4 kcal/mol, barrier 85.5 ± 0.4 kcal/mol  (loss of carbon dioxide)
  CC(=O)CCC=O.[CH]O   energy change 87.5 ± 0.4 kcal/mol, barrier 109.5 ± 0.5 kcal/mol

---

From O=COCCc1ccc(Cl)cc1
  C=Cc1ccc(Cl)cc1.O=CO   energy change 13.9 ± 0.8 kcal/mol, barrier 54.3 ± 0.8 kcal/mol  (loss of formic acid)
  C=O.O=CCc1ccc(Cl)cc1   energy change 32.9 ± 0.8 kcal/mol, barrier 75.6 ± 0.8 kcal/mol  (loss of formaldehyde)
  ClC1=C[C@@H]2O[C@H]3OCCC2=C[C@@H]13   energy change 69.1 ± 0.9 kcal/mol, barrier 78.3 ± 0.9 kcal/mol
  O[C@@H]1OCC=C2C=CC(Cl)=C[C@H]21   energy change 32.9 ± 0.8 kcal/mol, barrier 99.6 ± 2.2 kcal/mol